Calculated reaction path (electronic energies, gas phase; machine-learned potential, ±0.6 kcal/mol)

C=C1B(C)[C@@]1(O)[C@@H](C)N → C=C=C(B(C)O)C(C)N

Start (Å)
C 0.58 -0.41 -2.27
C 0.82 0.05 -1.04
B 1.11 1.05 0.04
C 1.74 2.37 0.53
C 0.51 -0.35 0.37
O 1.49 -1.19 1.00
C -0.90 -0.73 0.76
C -1.94 0.21 0.20
N -1.17 -2.09 0.29
H 0.16 -1.40 -2.42
H 0.78 0.19 -3.15
H 2.67 2.60 0.01
H 1.90 2.40 1.61
H 1.04 3.18 0.27
H 1.75 -1.85 0.35
H -0.93 -0.67 1.86
H -2.93 -0.05 0.57
H -1.74 1.24 0.49
H -1.96 0.15 -0.89
H -0.58 -2.74 0.79
H -2.12 -2.35 0.51

Saddle point (Å), 7.6 kcal/mol above the start
C 0.51 -0.12 -2.41
C 0.79 0.01 -1.11
B 1.41 0.77 0.15
C 1.93 2.20 0.47
C 0.08 -0.09 0.11
O 1.74 -0.42 1.03
C -1.01 -0.83 0.76
C -2.30 -0.08 0.40
N -1.11 -2.20 0.26
H -0.42 -0.58 -2.75
H 1.18 0.26 -3.17
H 2.98 2.31 0.19
H 1.85 2.42 1.53
H 1.37 2.96 -0.08
H 2.14 -1.11 0.48
H -0.87 -0.77 1.84
H -3.15 -0.61 0.84
H -2.28 0.93 0.79
H -2.43 -0.06 -0.68
H -0.27 -2.71 0.50
H -1.88 -2.68 0.71

Product (Å), -64.5 kcal/mol from the start
C 0.46 0.29 -2.72
C 0.30 0.10 -1.43
B 0.94 0.97 0.80
C 1.70 2.22 0.25
C 0.19 -0.05 -0.13
O 0.98 0.76 2.14
C -0.61 -1.21 0.45
C -1.88 -0.71 1.11
N -0.98 -2.16 -0.59
H -0.26 0.87 -3.28
H 1.30 -0.14 -3.24
H 2.71 1.92 -0.05
H 1.81 2.99 1.02
H 1.23 2.66 -0.63
H 0.54 -0.04 2.42
H 0.02 -1.68 1.22
H -2.43 -1.54 1.56
H -1.67 0.03 1.89
H -2.52 -0.24 0.36
H -0.17 -2.47 -1.11
H -1.40 -2.98 -0.17

Changing bonds at start, saddle and product (Å; atoms numbered as listed): C2–B3 1.50, 1.59, 2.47; C5–O6 1.44, 1.93, 2.54; B3–O6 2.47, 1.52, 1.37